Retro-[4+2] cycloaddition, calculated reaction energy and barrier (gas phase, electronic energies; products apart; closed-shell steps only; machine-learned potential)

reaction energy, barrier in kJ/mol
CC1=NCC(C)O/C1=N\N → C=NC(C)=C=NN.CC=O: +247 ± 3, 299 ± 3
C=NC1=C=CC(C)NO1 → C#CC(=O)N=C.CC=N: -144 ± 3, 56 ± 3
C#CC1(F)CN=CSC1 → C#CC(=C)F.C=NC=S: +180 ± 3, 240 ± 3
C#CC1=NCC=CN1 → C#CC#N.C=CC=N: +102 ± 2, 208 ± 2
CC1(C)NNC=CO1 → CC(C)=N.N=CC=O: -6 ± 2, 132 ± 3
O=NC1=C(F)OCCS1 → C=C.O=NC(=S)C(=O)F: +90 ± 9, 150 ± 9
CC[C@@]12C=C(N)[C@@H]1CN2 → C=N.CCC1=CC(N)=C1: +205 ± 3, 227 ± 3
OC1=CNCCC1 → C=C.C=C(O)C=N: +119 ± 2, 251 ± 2
S=CC1=COCCC1 → C=C.C=C(C=O)C=S: +159 ± 2, 231 ± 2
CCC1=C=C2CCC2NC1 → C=N.CCC#CC1=CCC1: +45 ± 3, 156 ± 3
CC1(C)C=C=CCC1(C)N → C#CC=C(C)C.C=C(C)N: +20 ± 3, 151 ± 3
CC1=NCC(C)(C)OC1 → C=NC(=C)C.CC(C)=O: +105 ± 3, 240 ± 3